[1,3] hydrogen shift, calculated (gas phase, electronic energies; closed-shell steps only; machine-learned potential, ±0.6 kcal/mol)

barrier, reaction energy in kcal/mol
OCCN1[C@@H](F)C[C@@H]1S | OCC[NH+]1C(F)CC1[S-] | 33.8 | 13.2
CCCC(=S)C(C)C | CCCC(S)=C(C)C | 60.6 | 2.6
CN/C(=C/N)CBr | C/N=C(/CN)CBr | 62.6 | 0.2
CC(N)/C=C(\O)CBr | CC(N)CC(=O)CBr | 70.0 | -4.9
SCC1=CCCCN1 | S/C=C1/[CH-]CCC[NH2+]1 | 72.2 | 53.2
CC1=C(F)C(=N)C1CN | CC1=C(F)C(N)=C1CN | 99.9 | 39.6